Loss of hydrogen sulfide, calculated (gas phase, no zero-point energy; products apart; closed-shell steps only; machine-learned potential)

barrier, reaction energy in kcal/mol
CC[C@@H]1C[C@@]1(S)SC | CCC1C=C1SC.S | 76.2 ± 2.1 | 43.2 ± 0.6
CCC(S)NCCl | CC/C=N/CCl.S | 43.9 ± 0.5 | 19.3 ± 0.5
CC[C@@H](F)[C@H](S)CC | CC/C=C(/F)CC.S | 73.2 ± 2.1 | 20.1 ± 0.6
CCC(=O)C(N)S | CCC(=O)C=N.S | 44.4 ± 2.1 | 17.1 ± 0.5
N#CC[C@H]1CC[C@@H](S)CC1 | N#CCC1CC=CCC1.S | 71.5 ± 0.8 | 20.2 ± 0.7
CC(C)[C@H]1CC[C@@H](S)CC1 | CC(C)C1CC=CCC1.S | 70.2 ± 0.8 | 20.0 ± 0.7